Isomers by computed energy, eV (gas phase, electronic energies; best shapes found; ±0.03 eV)

isomer,energy
NC1=CCC(=C=O)P1N,0.00
NPC1=CC=C(N)C1=O,0.15
NC#CCC1PNC1=O,1.25
N=C=CCC(=C=O)PN,1.34
NC#CCC(=C=O)PN,1.83
N=C=C1CC1(C=O)PN,2.20

isomer,energy
NO/C(Br)=C\N=C\Cl,0.00
NO[C@]1(Br)C=N[C@@H]1Cl,0.17
Cl[C@H]1N[C@H]2NO[C@]21Br,0.46